Loss of hydrogen fluoride, calculated (electronic energies, gas phase; closed-shell steps only; ±0.02 eV)

barrier in eV
- CC/C(C(N)=O)=C(\C)NF → CCC1(C(C)=N)OC1=N.F: 1.29
- CCP1CNC(F)C1 → CCP1CC=NC1.F: 1.70
- CO[C@](F)(Cl)[C@H](C)O → CO/C(Cl)=C(/C)O.F: 2.83
- C[C@H](CBr)[C@H](Cl)[C@@](C)(O)F → C=C(O)[C@@H](Cl)[C@H](C)CBr.F: 2.44
- FC1C=CNO1 → F.c1cnoc1: 1.88